Computed reactions, easiest found (gas phase, no zero-point energy; reactants and products apart; closed-shell steps only; machine-learned potential)

**C/C(N)=C1\CN=COC1C**
* C=NC=O.CC=C=C(C)N, Ea = 56 ± 1 kcal/mol, ΔE = 47 ± 1 kcal/mol  (retro-[4+2] cycloaddition)
* C.CC(=N)C1=COC=NC1, Ea = 66 ± 1 kcal/mol, ΔE = 12 ± 1 kcal/mol  (loss of methane)
* C[C@@H]1OC=N[C@H]2[C@@H]1[C@]2(C)N, Ea = 74 ± 1 kcal/mol, ΔE = 9 ± 1 kcal/mol
* C=C([NH3+])[C-]1CN=COC1C, Ea = 76 ± 1 kcal/mol, ΔE = 61 ± 1 kcal/mol  ([1,3] hydrogen shift)
* C[C@@H]1N[C@@]12CN=CO[C@@H]2C, Ea = 78 ± 1 kcal/mol, ΔE = 14 ± 1 kcal/mol
* C=NC/C(C(C)=O)=C(\C)N, Ea = 83 ± 1 kcal/mol, ΔE = -1 ± 1 kcal/mol
**CC(=O)C(C)=O.NCC(=S)OCl**
* C=C(OC(S)(CN)OCl)C(C)=O, Ea = 31 ± 1 kcal/mol, ΔE = 2 ± 1 kcal/mol  (addition)
* CC(=O)C(C)(O)NCC(=S)OCl, Ea = 33 ± 1 kcal/mol, ΔE = -16 ± 1 kcal/mol  (addition)
**N=C1N=C(CCCl)C1Br**
* N=C=N/C(=C/Br)CCCl, Ea = 30 ± 1 kcal/mol, ΔE = -6 ± 1 kcal/mol  (ring opening)
* C=CC1=NC(=N)C1Br.Cl, Ea = 63 ± 1 kcal/mol, ΔE = 17 ± 1 kcal/mol  (loss of hydrogen chloride)
* N#CC(Br)C(=N)CCCl, Ea = 73 ± 1 kcal/mol, ΔE = -15 ± 1 kcal/mol
* N=C1N/C(=C\CCl)C1Br, Ea = 82 ± 1 kcal/mol, ΔE = -1 ± 1 kcal/mol  ([1,3] hydrogen shift)
**O=CC1OO1.O=NCC1CN1**
* O=NC[C@@H]1CN1[C@H](O)C1OO1, Ea = 31 ± 1 kcal/mol, ΔE = -20 ± 1 kcal/mol  (addition)
**CC1(F)SCC1=C=N**
* C/C(F)=C1\CSC1=N, Ea = 40 ± 2 kcal/mol, ΔE = -15 ± 1 kcal/mol  ([1,3] shift of a group)
* CC1=C(C(=N)F)CS1, Ea = 41 ± 1 kcal/mol, ΔE = -21 ± 1 kcal/mol  ([1,3] shift of a group)
* CC1=C(C#N)CS1.F, Ea = 43 ± 1 kcal/mol, ΔE = -16 ± 1 kcal/mol  (loss of hydrogen fluoride)
* C=C1C(=N)SC1(C)F, Ea = 43 ± 2 kcal/mol, ΔE = -16 ± 1 kcal/mol  ([1,3] shift of a group)
* C=C1SCC1=C=N.F, Ea = 51 ± 1 kcal/mol, ΔE = 14 ± 1 kcal/mol  (loss of hydrogen fluoride)
* C[C@@]1(F)SC[C@@]12C=N2, Ea = 65 ± 1 kcal/mol, ΔE = 14 ± 1 kcal/mol
**CC(C=O)(NN)OCP**
* C[C@@]1(NN)OCP[C@@H]1O, Ea = 47 ± 1 kcal/mol, ΔE = -15 ± 1 kcal/mol
* C=P.CC(O)(C=O)NN, Ea = 52 ± 1 kcal/mol, ΔE = 7 ± 1 kcal/mol
* CC1(NN)COPCO1, Ea = 65 ± 1 kcal/mol, ΔE = -19 ± 1 kcal/mol
* C[C@@]1(NN)OCP[C@H]1O, Ea = 65 ± 1 kcal/mol, ΔE = -14 ± 1 kcal/mol
**CN(O)C(CO)CC(N)=S**
* CN(O)[C@@H]1CO[C@@](N)(S)C1, Ea = 41 ± 1 kcal/mol, ΔE = 7 ± 1 kcal/mol
* CN(O)C(/C=C(\N)S)CO, Ea = 61 ± 1 kcal/mol, ΔE = 20 ± 1 kcal/mol  ([1,3] hydrogen shift)
* C/N=C(\CO)CC(N)=S.O, Ea = 62 ± 1 kcal/mol, ΔE = -24 ± 1 kcal/mol  (loss of water)
* C/N=C(/CO)CC(N)=S.O, Ea = 64 ± 1 kcal/mol, ΔE = -22 ± 1 kcal/mol  (loss of water)
* C=NC(CO)CC(N)=S.O, Ea = 65 ± 1 kcal/mol, ΔE = -22 ± 1 kcal/mol  (loss of water)
* C=C(CC(N)=S)N(C)O.O, Ea = 75 ± 1 kcal/mol, ΔE = 11 ± 1 kcal/mol  (loss of water)
* C=O.CN(O)CCC(N)=S, Ea = 94 ± 1 kcal/mol, ΔE = 20 ± 1 kcal/mol  (loss of formaldehyde)
**C[C@@H]1C=CCN2[C@H]1[C@@H]2P**
* C[C@@H]1C[C@@H]2CN3[C@H]1[C@@H]3P2, Ea = 45 ± 1 kcal/mol, ΔE = -24 ± 1 kcal/mol
* CC1C=CCN=C(P)C1, Ea = 78 ± 1 kcal/mol, ΔE = -17 ± 1 kcal/mol